Computed reactions and barriers (gas phase, no zero-point energy; products apart; closed-shell steps only; ±0.7 kcal/mol)

CN[C@H](C)[C@@:1](C)([NH2:2])[N:3](C)C>>CNC(C)[C:1](C)=[NH:2].C[NH:3]C
broken C1-N3, N2-H4; formed N3-H4
activation energy 57 kcal/mol   energy change 10 kcal/mol